Calculated reactions, lowest barriers found (gas phase, electronic energies; products apart; closed-shell steps only; ±3 kJ/mol)

reaction, reaction energy, barrier (kJ/mol)
NCC(O)CC(F)(F)F>>C=C(O)CC(F)(F)F.N,54,308
NCC(O)CC(F)(F)F>>N/C=C\CC(F)(F)F.O,37,311
NCC(O)CC(F)(F)F>>NC/C=C\C(F)(F)F.O,84,312
NCC(O)CC(F)(F)F>>F.NCC(O)C=C(F)F,143,323
NCC(O)CC(F)(F)F>>CC(F)(F)F.NCC=O,56,382
NCC(O)CC(F)(F)F>>CN.O=CCC(F)(F)F,85,411
NCC(O)CC(F)(F)F>>NCC(CO)C(F)(F)F,9,493